Calculated reactions, lowest barriers found (gas phase, no zero-point energy; reactants and products apart; closed-shell steps only)

# CS(=O)(=O)CC(Cl)CN

| product | reaction energy (kcal/mol) | barrier (kcal/mol) | kind |
|---|---|---|---|
| CS1(=O)(O)CC(Cl)CN1 | 44 ± 1 | 54 ± 1 |  |
| CS(=O)(=O)C/C=C\N.Cl | 9 ± 1 | 58 ± 1 | loss of hydrogen chloride |
| CS(=O)(O)=CC(Cl)CN | 41 ± 1 | 61 ± 1 | [1,3] hydrogen shift |
| CS(=O)(=O)C[C-](Cl)C[NH3+] | 57 ± 1 | 63 ± 1 | [1,3] hydrogen shift |
| C=S(=O)(O)CC(Cl)CN | 47 ± 1 | 65 ± 1 | [1,3] hydrogen shift |
| CS(=O)(=O)C(Cl)CCN | 4 ± 1 | 82 ± 1 |  |
| C=S(C)(=O)O.N/C=C\Cl | 64 ± 1 | 91 ± 1 |  |
| CS1(=O)(O)CC1(Cl)CN | 73 ± 1 | 95 ± 1 |  |

# C=CCC#N.C=COC

| product | reaction energy (kcal/mol) | barrier (kcal/mol) | kind |
|---|---|---|---|
| COC(C)C/C=C\C#N | -26 ± 1 | 33 ± 1 | addition |
| COC(C)C/C=C/C#N | -25 ± 1 | 34 ± 1 | addition |
| C=CC=C=NC(C)OC | 1 ± 1 | 35 ± 1 | addition |
| COCCC/C=C\C#N | -23 ± 1 | 38 ± 1 | addition |
| C=CC=C=NCCOC | 7 ± 1 | 49 ± 1 | addition |
| CCC(CC#N)CC=O | -44 ± 1 | 70 ± 2 |  |

# CC(CN)[Si](C)(C)C

| product | reaction energy (kcal/mol) | barrier (kcal/mol) | kind |
|---|---|---|---|
| C=CC.C[Si](C)(C)N | -1 ± 1 | 62 ± 1 | loss of propene |
| C=C(C)[Si](C)(C)C.N | 12 ± 1 | 67 ± 1 | loss of ammonia |
| C.CC1CN[Si]1(C)C | 8 ± 1 | 71 ± 1 | loss of methane |
| C.C[Si](C)(C)/C=C\N | 12 ± 1 | 91 ± 2 | loss of methane |
| C=[Si](C)C.CCCN | 51 ± 1 | 91 ± 1 |  |
| [CH2-][Si](C)(C)[NH2+]CCC | 38 ± 1 | 95 ± 1 |  |
| CC(N)C[Si](C)(C)C | -4 ± 1 | 100 ± 1 |  |
| C=N.CC[Si](C)(C)C | 21 ± 1 | 101 ± 1 |  |
| C.C[C@H]1[C@H](N)[Si]1(C)C | 42 ± 1 | 101 ± 1 | loss of methane |